Isomers by computed energy, kJ/mol (gas phase, no zero-point energy; best shapes found; from a machine-learned potential)

| isomer | energy |
|---|---|
| CC(N)(SP)C(=O)O | 0 |
| CC(N)(S)C(=O)OP | 33 ± 2 |
| CC(=N)C(O)(S)OP | 98 ± 2 |
| C[C@]1(N)S[C@]1(O)OP | 109 ± 2 |
| C=C(N)C(O)(S)OP | 134 ± 2 |
| CC(=[NH2+])C(O)([S-])OP | 147 ± 2 |

| isomer | energy |
|---|---|
| C=C(/C(=N/S)OC)C(C)C | 0 |
| COCC(C#[N+][S-])C(C)C | 30 ± 3 |
| COCC(=C=NS)C(C)C | 77 ± 3 |
| COC/C(=C/N=S)C(C)C | 90 ± 9 |

| isomer | energy |
|---|---|
| CC(=O)C=P | 0 |
| CC(P)=C=O | 8 ± 2 |
| CC(O)=C=P | 76 ± 2 |
| CC(=O)C#[PH2] | 213 ± 2 |

| isomer | energy |
|---|---|
| C/[O+]=C(\C)CO | 0 |
| COC(C)C=[OH+] | 34 ± 1 |
| C=C(C[OH2+])OC | 75 ± 1 |
| C[OH+]C1(C)CO1 | 123 ± 1 |